Computed activation energies (electronic energies, gas phase; relative to separate molecules; from a machine-learned potential)

reaction, barrier (kcal/mol)
CC(=O)CC=O.c1cc[nH]c1 >> C[C@@]1(CC=O)O[C@@H]2C=C[C@H]1N2  29.9 ± 0.8
CC(=O)CC=O.c1cc[nH]c1 >> CC(=O)/C=C/OC1CC=CN1  35.8 ± 0.8
O=CBr.c1cc[nH]c1 >> O=C[C@@H]1NC=C[C@@H]1Br  25.1 ± 0.6
O=CBr.c1cc[nH]c1 >> O=C[C@@H]1C=CN[C@@H]1Br  25.5 ± 0.6
O=CBr.c1cc[nH]c1 >> Br[C@@H]1O[C@@H]2C=C[C@H]1N2  25.9 ± 0.6
O=CBr.c1cc[nH]c1 >> BrC1C=CNC1.[C-]#[O+]  31.1 ± 0.6
NC(=O)C=O.c1cc[nH]c1 >> NC(=O)[C@@H](O)[C@@H]1C=CN=C1  35.6 ± 0.7
NC(=O)C=O.c1cc[nH]c1 >> N=C(C=O)OC1CC=CN1  43.2 ± 0.7
NC(=O)C=O.c1cc[nH]c1 >> O=CC(=O)NC1CC=CN1  52.1 ± 0.7
NC(=O)C=O.c1cc[nH]c1 >> NC(=O)COC1C=CN=C1  65.7 ± 0.7
NCC=O.c1cc[nH]c1 >> NC[C@@H](O)[C@H]1C=CN=C1  40.5 ± 0.6
NCC=O.c1cc[nH]c1 >> N/C=C\OC1C=CNC1  41.6 ± 0.7
NCC=O.c1cc[nH]c1 >> NCC(=O)C1C=CCN1  49.4 ± 0.7
NCC=O.c1cc[nH]c1 >> NCC(O)c1cc[nH]c1  59.3 ± 0.6
NCC=O.c1cc[nH]c1 >> NCC(=O)C1C=CNC1  61.0 ± 0.6
CC(=O)OC=O.c1cc[nH]c1 >> CC(=O)O[C@@H]1NC=C[C@@H]1C=O  36.7 ± 0.8
CC(=O)OC=O.c1cc[nH]c1 >> CC(=O)O[C@@H](O)[C@H]1C=CN=C1  45.6 ± 0.8
CC(=O)OC=O.c1cc[nH]c1 >> C=C(OC=O)OC1CC=CN1  46.9 ± 0.8
CC(=O)OC=O.c1cc[nH]c1 >> CC(=O)OC(O)n1cccc1  47.1 ± 0.8
CS(=O)C=O.[SiH4] >> C=O.CSO[SiH3]  17.6 ± 0.4
CS(=O)C=O.[SiH4] >> CSO.O=C[SiH3]  30.2 ± 0.4
CS(=O)C=O.[SiH4] >> CS(=O)CO[SiH3]  31.6 ± 0.4
CS(=O)C=O.[SiH4] >> C[S+]([CH-]O)O[SiH3]  48.1 ± 0.4
O=Cc1ccncc1.[SiH4] >> [SiH3]OCc1ccncc1  36.4 ± 0.6
O=Cc1ccncc1.[SiH4] >> [SiH3]O/C=C1/C=CN=CC1  40.6 ± 0.7
O=Cc1ccncc1.[SiH4] >> O=CC1=CCN=CC1[SiH3]  42.6 ± 0.7
O=Cc1ccncc1.[SiH4] >> O=CC1=CC([SiH3])N=CC1  43.6 ± 0.7
O=Cc1ccncc1.[SiH4] >> O/C=C1/C=CN=CC1[SiH3]  47.7 ± 0.6
O=Cc1ccncc1.[SiH4] >> O=CC1C=CN([SiH3])C=C1  55.0 ± 0.6
O=Cc1ccncc1.[SiH4] >> O=CC1([SiH3])C=CNC=C1  60.3 ± 0.7
N#Cc1ccc(C=O)cc1.[SiH4] >> N#Cc1ccc(CO[SiH3])cc1  36.5 ± 0.8
N#Cc1ccc(C=O)cc1.[SiH4] >> N#CC1=CC/C(=C\O[SiH3])C=C1  39.6 ± 0.8
N#Cc1ccc(C=O)cc1.[SiH4] >> N#CC1=CCC(C=O)=CC1[SiH3]  46.4 ± 0.8
N#Cc1ccc(C=O)cc1.[SiH4] >> N#CC1=CC([SiH3])/C(=C\O)C=C1  46.8 ± 0.8
N#Cc1ccc(C=O)cc1.[SiH4] >> N#CC1=CC([SiH3])C(C=O)=CC1  48.4 ± 0.8
N#Cc1ccc(C=O)cc1.[SiH4] >> N#C[C@H]1C=C[C@@]([SiH3])(C=O)C=C1  52.2 ± 0.8
N#Cc1ccc(C=O)cc1.[SiH4] >> N#C[C@]1([SiH3])C=C[C@H](C=O)C=C1  52.9 ± 0.8
N#Cc1ccc(C=O)cc1.[SiH4] >> N=C=C1C=CC(C=O)=CC1[SiH3]  66.5 ± 0.8
CC#CC=O.[SiH4] >> CC=C=CO[SiH3]  32.5 ± 0.5
CC#CC=O.[SiH4] >> CC#CCO[SiH3]  37.7 ± 0.4
CC#CC=O.[SiH4] >> C/C=C(\[SiH3])C=O  43.4 ± 0.4
COc1ccc(C=O)cc1.[SiH4] >> COC1=CC/C(=C\O[SiH3])C=C1  37.5 ± 0.8
COc1ccc(C=O)cc1.[SiH4] >> COC1=CCC(C=O)=CC1[SiH3]  48.8 ± 0.8
COc1ccc(C=O)cc1.[SiH4] >> COC1=CC([SiH3])C(C=O)=CC1  51.3 ± 0.8
COc1ccc(C=O)cc1.[SiH4] >> CO[C@]1([SiH3])C=C[C@H](C=O)C=C1  53.6 ± 0.8
COc1ccc(C=O)cc1.[SiH4] >> CO[C@@H]1C=CC(C=O)=C[C@H]1[SiH3]  66.7 ± 0.8
NCC=O.[SiH4] >> NCCO[SiH3]  33.5 ± 0.4
NCC=O.[SiH4] >> O=CCN[SiH3].[H][H]  45.2 ± 0.3
NCC=O.[SiH4] >> NC([SiH3])C=O.[H][H]  74.0 ± 0.5
C=O.[SiH4] >> CO[SiH3]  34.0 ± 0.2
C=O.[SiH4] >> [C-]#[O+].[H][H].[SiH4]  65.2 ± 0.2
C=O.[SiH4] >> O=C[SiH3].[H][H]  79.0 ± 0.3